Lowest calculated barriers found (gas phase, no zero-point energy; products apart; ±0.4 kcal/mol)

Reactions of SCOC1C=CO1

| product | barrier (kcal/mol) | reaction energy (kcal/mol) | kind |
|---|---|---|---|
| O=C/C=C/OCS | 14.6 | -24.3 | ring opening |
| C=S.OC1C=CO1 | 47.1 | 17.1 |  |
| C1=COC1.O=CS | 56.1 | 6.0 |  |
| C#C.O=COCS | 58.1 | -0.2 | retro-[2+2] cycloaddition |

---

Reactions of NC#CC(N)O

| product | barrier (kcal/mol) | reaction energy (kcal/mol) | kind |
|---|---|---|---|
| N.NC#CC=O | 41.2 | 6.5 | loss of ammonia |
| N.N=C=C=CO | 47.6 | 11.9 | loss of ammonia |
| NC1=[C-]C(O)[NH2+]1 | 48.2 | 44.7 | ring closure (ring of 4) |
| N=CC#CN.O | 49.2 | 9.3 | loss of water |
| NC=C=C(N)O | 51.9 | -8.4 | [1,3] shift of a group |
| N=C=C=CN.O | 55.4 | 7.0 | loss of water |
| C#CN.NC=O | 56.4 | -0.9 |  |